Computed reactant, transition state and product (gas phase, electronic energies; from a machine-learned potential, ±0.7 kcal/mol)

CCO[C@]1(C)[C@H](N)P1C → CCOC(C)(C=N)PC

Start (Å)
C -2.248 -0.468 -2.357
C -1.767 -0.278 -0.939
O -0.390 -0.665 -0.899
C 0.278 -0.244 0.265
C -0.295 -0.786 1.547
C 0.801 1.160 0.201
N 0.374 1.989 -0.888
P 2.116 -0.176 -0.039
C 2.796 -0.338 1.674
H -3.306 -0.221 -2.430
H -1.695 0.174 -3.042
H -2.108 -1.501 -2.666
H -1.866 0.763 -0.624
H -2.345 -0.905 -0.256
H -1.307 -0.413 1.709
H -0.327 -1.874 1.507
H 0.304 -0.489 2.403
H 0.856 1.681 1.151
H 1.098 2.654 -1.127
H 0.222 1.408 -1.704
H 3.870 -0.165 1.623
H 2.366 0.381 2.370
H 2.635 -1.344 2.061

Saddle point (Å), 40.9 kcal/mol above the start
C -2.298 -0.745 -1.725
C -1.758 -0.262 -0.401
O -0.348 -0.449 -0.413
C 0.374 0.408 0.468
C 0.012 0.161 1.922
C 0.306 1.835 0.041
N 0.635 1.980 -1.215
P 2.222 0.272 0.092
C 2.490 -1.518 0.456
H -3.384 -0.656 -1.749
H -1.877 -0.155 -2.536
H -2.031 -1.788 -1.883
H -1.994 0.799 -0.259
H -2.207 -0.816 0.429
H -1.054 0.315 2.100
H 0.250 -0.868 2.191
H 0.573 0.826 2.576
H 0.152 2.668 0.717
H 0.851 2.925 -1.514
H 1.450 1.046 -1.353
H 3.470 -1.799 0.070
H 2.501 -1.696 1.532
H 1.727 -2.141 -0.006

Product (Å), -1.6 kcal/mol from the start
C -2.087 -0.897 -1.807
C -1.621 -0.280 -0.512
O -0.197 -0.316 -0.518
C 0.448 0.547 0.387
C -0.021 0.350 1.831
C 0.322 2.001 0.001
N -0.188 2.371 -1.104
P 2.294 0.202 0.294
C 2.288 -1.617 0.563
H -3.175 -0.924 -1.842
H -1.720 -0.312 -2.646
H -1.712 -1.915 -1.900
H -1.973 0.750 -0.436
H -2.002 -0.844 0.346
H -1.065 0.637 1.944
H 0.082 -0.695 2.117
H 0.574 0.957 2.514
H 0.728 2.698 0.739
H -0.153 3.385 -1.182
H 2.316 0.184 -1.116
H 3.232 -2.016 0.194
H 2.232 -1.831 1.628
H 1.462 -2.093 0.042

Changing bonds at start, saddle and product (Å; atoms numbered as listed): C6–P8 1.89, 2.47, 2.68; N7–H20 1.01, 1.25, 3.32; P8–H20 2.98, 1.81, 1.41


OCC(CCCl)C1CCC1 → C=CC(CO)C1CCC1.Cl (loss of hydrogen chloride)

Start (Å)
C -0.152 -1.688 0.746
C 0.674 -0.549 0.140
C 1.338 0.252 1.260
O 0.437 0.829 2.196
C -0.690 -2.703 -0.250
Cl -2.280 -2.238 -0.932
C -0.100 0.268 -0.892
C 0.626 1.533 -1.423
C -0.298 2.407 -0.547
C -1.234 1.191 -0.371
H 0.488 -2.234 1.447
H -0.992 -1.292 1.319
H 1.510 -1.013 -0.402
H 1.900 1.085 0.845
H 2.052 -0.396 1.779
H 0.067 0.128 2.733
H -0.854 -3.666 0.224
H -0.017 -2.836 -1.094
H -0.420 -0.410 -1.682
H 1.701 1.604 -1.254
H 0.438 1.676 -2.486
H 0.169 2.688 0.395
H -0.719 3.295 -1.012
H -1.610 1.004 0.631
H -2.070 1.207 -1.068

Saddle point (Å), 59.6 kcal/mol above the start
C 0.052 -1.777 0.620
C 0.819 -0.559 0.129
C 1.326 0.227 1.339
O 0.315 0.745 2.183
C -0.583 -2.681 -0.226
Cl -2.943 -1.877 0.154
C 0.057 0.240 -0.927
C 0.792 1.514 -1.420
C -0.181 2.376 -0.584
C -1.113 1.151 -0.459
H 0.299 -2.160 1.606
H -1.193 -1.537 0.679
H 1.729 -0.930 -0.360
H 1.899 1.088 1.003
H 2.007 -0.416 1.908
H -0.160 0.018 2.592
H -0.921 -3.640 0.136
H -0.725 -2.478 -1.277
H -0.219 -0.440 -1.735
H 1.857 1.589 -1.198
H 0.653 1.660 -2.490
H 0.237 2.659 0.379
H -0.587 3.261 -1.067
H -1.547 0.954 0.515
H -1.908 1.156 -1.200

Product (Å), 12.3 kcal/mol from the start
C 0.172 -1.827 0.528
C 0.933 -0.588 0.149
C 1.097 0.330 1.366
O -0.104 0.883 1.869
C -0.883 -2.339 -0.114
Cl -2.590 -1.276 2.855
C 0.421 0.068 -1.130
C 1.124 1.391 -1.524
C -0.125 2.175 -1.058
C -0.921 0.851 -1.058
H 0.547 -2.354 1.403
H -2.019 -1.587 1.744
H 1.960 -0.921 -0.066
H 1.725 1.179 1.098
H 1.622 -0.225 2.151
H -0.595 0.207 2.341
H -1.334 -3.266 0.213
H -1.303 -1.865 -0.989
H 0.447 -0.690 -1.913
H 2.070 1.617 -1.032
H 1.274 1.456 -2.600
H -0.014 2.566 -0.050
H -0.481 2.967 -1.713
H -1.555 0.669 -0.195
H -1.501 0.719 -1.970

Changing bonds at start, saddle and product (Å; atoms numbered as listed): C1–H12 1.09, 1.27, 2.52; C5–Cl6 1.79, 2.52, 3.59; Cl6–H12 2.76, 1.86, 1.29